Easiest reactions found, calculated (gas phase, no zero-point energy; relative to separate molecules; products apart, ions in contact; closed-shell steps only; from a machine-learned potential)

reaction, reaction energy, barrier (kJ/mol)
N=C(CCN)OCC(=O)O>>NCCC(=[NH2+])O/C=C(\[O-])O  123 ± 3  158 ± 3
N=C(CCN)OCC(=O)O>>N#CCCN.O=C(O)CO  32 ± 3  271 ± 3
N=C(CCN)OCC(=O)O>>COC(=N)CCN.O=C=O  -29 ± 3  345 ± 3
N=C(CCN)OCC(=O)O>>N=C(CCN)OC=C=O.O  199 ± 3  347 ± 3
N=C(CCN)OCC(=O)O>>N=C=CCN.O=C(O)CO  148 ± 3  363 ± 3
N=C(CCN)OCC(=O)O>>C=N.CC(=N)OCC(=O)O  84 ± 3  429 ± 3
CC(=N)OCOc1ccccc1>>CC1=NC2(C=CC=CC2)OCO1  68 ± 4  308 ± 4
CC(=N)OCOc1ccccc1>>CC=N.O=COc1ccccc1  35 ± 4  336 ± 4
CC(=N)OCOc1ccccc1>>C=C1N[C@H]2C=CC=C[C@@H]2OCO1  149 ± 4  357 ± 4
CC(=N)OCOc1ccccc1>>CC(=N)OC=O.c1ccccc1  -2 ± 4  440 ± 4
CC(=N)OCOc1ccccc1>>C.N#COCOc1ccccc1  108 ± 4  452 ± 4
CS/C(C)=C(\Br)C(C)F>>C=C(SC)/C(Br)=C/C.F  46 ± 3  235 ± 3
CS/C(C)=C(\Br)C(C)F>>C=C/C(Br)=C(\C)SC.F  55 ± 3  246 ± 3
CS/C(C)=C(\Br)C(C)F>>C=C(SC)/C(Br)=C\C.F  50 ± 3  276 ± 3
CS/C(C)=C(\Br)C(C)F>>C=C([SH+]C)[C-](Br)C(C)F  280 ± 3  335 ± 3
CS/C(C)=C(\Br)C(C)F>>C.C=C(SC)/C(Br)=C/F  96 ± 3  352 ± 3
C/N=C(\C)C1=COO1.C=C1CC1N=S>>C/[NH+]=C(\C)C1=COO1.C=C1C/C1=N/[S-]  -2 ± 9  87 ± 9